Computed barriers and reaction energies (electronic energies, gas phase; products apart; closed-shell steps only; ±0.5 kcal/mol)

CC(=O)C([BH2:1])=[CH2:2] → CC(=O)C(=[BH:1])[CH3:2] ([1,3] hydrogen shift): broken B1–H3; formed C2–H3; activation energy 42.8 kcal/mol, reaction energy 11.5 kcal/mol

BC(=C)C([CH3:1])=[O:2] → BC(=C)C(=[CH2:1])[OH:2] ([1,3] hydrogen shift): broken C1–H3; formed O2–H3; activation energy 68.0 kcal/mol, reaction energy 9.2 kcal/mol

BC(=[CH2:1])[C:2](C)=[O:3] → BC1=[CH:1][C:2]1(C)[OH:3] (rearrangement): broken C1–H4; formed C1–C2, O3–H4; activation energy 73.9 kcal/mol, reaction energy 36.8 kcal/mol

CC[P:2](N=[CH2:1])[CH2:3][CH3:4] → CC/[P:2]=N/[CH3:1].[CH2:3]=[CH2:4] (loss of ethylene): broken P2–C3, C4–H5; formed C1–H5; activation energy 49.5 kcal/mol, reaction energy 31.6 kcal/mol

CCP(C[CH3:3])[N:2]=[CH2:1] → CCP1C[CH2:3][CH2:1][NH:2]1 (rearrangement): broken C3–H4; formed C1–C3, N2–H4; activation energy 87.3 kcal/mol, reaction energy -17.1 kcal/mol

CCP(C[CH3:2])N=[CH2:1] → CCP1C[CH2:2][CH:1]=N1.[H:3][H:4] (loss of hydrogen): broken C1–H3, C2–H4; formed C1–C2, H3–H4; activation energy 98.5 kcal/mol, reaction energy 12.3 kcal/mol

CS(=O)([CH2:1]CF)=[O:2] → CS(=O)(=[CH:1]CF)[OH:2] ([1,3] hydrogen shift): broken C1–H3; formed O2–H3; activation energy 60.4 kcal/mol, reaction energy 43.2 kcal/mol

CS(=O)(=O)[CH2:1][CH2:2][F:3] → CS(=O)(=O)[CH:1]=[CH2:2].[FH:3] (loss of hydrogen fluoride): broken C1–H4, C2–F3; formed F3–H4; activation energy 63.1 kcal/mol, reaction energy 15.4 kcal/mol

O=S(CCF)([CH3:1])=[O:2] → O=S(CCF)(=[CH2:1])[OH:2] ([1,3] hydrogen shift): broken C1–H3; formed O2–H3; activation energy 64.5 kcal/mol, reaction energy 47.6 kcal/mol

O=[S:2](=O)([CH2:1][CH2:4]F)[CH3:3] → F[CH:4]=[CH2:1].O=[S:2]=O.[CH4:3] (fragmentation): broken C1–S2, S2–C3, C4–H5; formed C3–H5; activation energy 82.1 kcal/mol, reaction energy 21.0 kcal/mol

C[S:4](=O)(=O)[CH2:1][CH2:2][F:3] → C[S:4](=O)(=O)[F:3].[CH2:1]=[CH2:2] (loss of ethylene): broken C1–S4, C2–F3; formed F3–S4; activation energy 82.3 kcal/mol, reaction energy 12.6 kcal/mol

CS(=O)([CH2:1][CH2:3]F)=[O:2] → CS(=O)(=[CH2:1])[O:2][CH2:3]F ([1,3] shift of a group): broken C1–C3; formed O2–C3; activation energy 98.2 kcal/mol, reaction energy 50.4 kcal/mol